Calculated barriers (electronic energies, gas phase; from a machine-learned potential, ±0.7 kcal/mol)

reactant: CNC/[C:2](Br)=N/C=N\[CH2:1]C
product: CNC[CH:2](Br)/N=C\N=[CH:1]\C
bonds: broken C1-H3; formed C2-H3
barrier: 36.4 kcal/mol

reactant: CNC/[C:3](Br)=N/C=N\[CH2:2][CH3:1]
product: CNC[C:3](Br)(/N=C\N=[CH2:2])[CH3:1]
bonds: broken C1-C2; formed C1-C3
barrier: 68.1 kcal/mol